CC(=O)OC1CN1 with 11 partners: lowest computed barriers found (gas phase, electronic energies; reactants and products apart; closed-shell steps only; ±0.7 kcal/mol)

| partner | products | barrier (kcal/mol) | reaction energy (kcal/mol) |
|---|---|---|---|
| hydroxylamine | CC(=O)NO.OC1CN1 | 34 | -2 |
| dimethylamine | CC(=O)OC(N)CN(C)C | 57 | -39 |
| hydrogen bromide | CC(=O)Br.OC1CN1 | 25 | 7 |
| hydrogen cyanide | CC(=O)OC1CN1C=N | 54 | -12 |
| hydrogen chloride | C[C@@](O)(Cl)O[C@@H]1CN1 | 21 | 3 |
| methanol | CO[C@@](C)(O)O[C@@H]1CN1 | 39 | -3 |
| 1-methoxybutadiene | CO[C@@H]1C=CC[C@](C)(O[C@@H]2CN2)O1 | 32 | -12 |
| formonitrile oxide | CC(=O)O/C=N\OCC=N | 54 | -40 |
| diazomethane | C[C@@]1(O[C@H]2CN2)N=NCO1 | 31 | -10 |
| cyclopentadiene | O=C(C[C@@H]1C=CCC1)O[C@@H]1CN1 | 51 | -18 |
| phosphine | C[C@@](O)(P)O[C@@H]1CN1 | 55 | 4 |